Computed barriers for different R in [R]CC(=O)NCCC (loss of methanethiol) (gas phase, no zero-point energy; products apart; closed-shell steps only; lowest routes found)

R = mercapto: CCCNC(=O)CS → CCCN=C=O.CS

barrier, reaction energy (kcal/mol)
4-chlorophenyl: 85.8 ± 1.0, +18.1 ± 1.0
peroxycarboxy: 81.9 ± 0.8, +16.5 ± 0.8
H: 85.7 ± 0.5, +15.3 ± 0.5
phenoxy: 92.7 ± 1.0, +20.3 ± 1.0
silyl: 84.7 ± 0.6, +16.5 ± 0.6
mercapto: 86.4 ± 0.6, +18.6 ± 0.6